[1,2] shift of a group, calculated (gas phase, no zero-point energy; closed-shell steps only; machine-learned potential)

(reaction energy; kcal/mol)
C#CCC(O)(OC)[N+](=O)[O-]>>C#CCC(O)(OC)ON=O  -1.5 ± 0.7
COc1ccc(C(O)(C[N+](=O)[O-])OC)cc1>>COc1ccc(C(O)(CON=O)OC)cc1  +4.9 ± 1.1
CCNO[C@@]1(F)C[C@H]1C>>CC[NH+]([O-])C1(F)CC1C  +14.9 ± 0.6
CP(C)C1CCO1>>CP1(C)=CCCO1  -8.8 ± 0.5
COC(O)(CN)C[N+](=O)[O-]>>COC(O)(CN)CON=O  +3.6 ± 0.7
BC(=N)C(C)C>>CC(C)[BH2-]C#[NH+]  -1.9 ± 0.4
CC(CO)(ON)OCCN>>CC(CO)([NH2+][O-])OCCN  +13.8 ± 0.7
COC(O)C[N+](=O)[O-]>>COC(O)CON=O  +1.0 ± 0.6
C=C(ON)OCCC>>C=C([NH2+][O-])OCCC  +19.2 ± 0.6
COC(O)(C[N+](=O)[O-])SC>>COC(O)(CON=O)SC  +2.5 ± 0.7